Loss of ethylene, calculated (electronic energies, gas phase; products apart; closed-shell steps only)

reaction energy, barrier in kcal/mol
- C=C(OC)N(CC)CC → C=C.CC/N=C(/C)OC: 12.2 ± 0.6, 54.5 ± 0.7
- CCC(N)/C(S)=C\Cl → C=C.N/C=C(\S)CCl: 20.1 ± 0.6, 57.5 ± 0.6
- CCC=C=NCCF → C#CNCCF.C=C: 40.6 ± 0.6, 65.6 ± 0.6
- CC#C/C(=C\F)CC → C=C.CC=C=C=CF: 41.7 ± 0.6, 68.3 ± 0.6
- CCSC#C[SiH2]C(C)=O → C=C.CC(=O)[SiH2]C#CS: 28.1 ± 0.6, 68.6 ± 2.1
- CCO[SiH2]NC(O)Br → C=C.O[SiH2]NC(O)Br: 14.5 ± 0.6, 70.3 ± 0.6